Calculated reactions, lowest barriers found (gas phase, electronic energies; products apart; closed-shell steps only)

{
 "reactant": "C=C(F)/C(C)=C1/CCOC1",
 "reactions_kcal_mol": [
  {
   "product": "CC1=C(F)CC12CCOC2",
   "barrier": 44.6,
   "reaction_energy": 8.5,
   "error": 0.7,
   "type": "ring closure (ring of 4)"
  },
  {
   "product": "C/C(F)=C(\\C)C1=COCC1",
   "barrier": 62.2,
   "reaction_energy": -5.4,
   "error": 0.7,
   "type": "[1,5] hydrogen shift"
  },
  {
   "product": "C=C(F)C(C)C(=C)CC=O",
   "barrier": 73.0,
   "reaction_energy": 1.2,
   "error": 2.1
  },
  {
   "product": "C=C/C(CO)=C(\\C)C(=C)F",
   "barrier": 76.1,
   "reaction_energy": 10.6,
   "error": 0.7
  }
 ]
}
{
 "reactant": "C/C=C1\\C(=N)CNN1CN",
 "reactions_kcal_mol": [
  {
   "product": "C=N.CCC1=NNCC1=N",
   "barrier": 45.0,
   "reaction_energy": 6.4,
   "error": 0.7
  },
  {
   "product": "C/C=C1/NNCC1=N.C=N",
   "barrier": 65.0,
   "reaction_energy": 25.3,
   "error": 0.7
  }
 ]
}
{
 "reactant": "CC[C@@H]1CNPN2[C@H]1[C@H]2F",
 "reactions_kcal_mol": [
  {
   "product": "CC[C@@H]1CNP=N[C@H]1CF",
   "barrier": 71.4,
   "reaction_energy": -22.4,
   "error": 2.1
  },
  {
   "product": "CCC1=CC(F)[N-]P[NH2+]C1",
   "barrier": 77.3,
   "reaction_energy": 15.7,
   "error": 0.8
  },
  {
   "product": "CC[C@@H]1CNPN=C[C@@H]1F",
   "barrier": 81.2,
   "reaction_energy": -11.3,
   "error": 2.1
  }
 ]
}